Calculated start, saddle point and product (gas phase, electronic energies; machine-learned potential, ±3 kJ/mol)

CC#C[C@@H](CN)[C@@H](N)[SiH3] → CC=C=CCN.N=C[SiH3]

Reactant (Å):
C -2.0 -0.8 3.1
C -1.2 -0.6 2.0
C -0.4 -0.4 1.0
C 0.4 -0.2 -0.2
C 0.3 -1.3 -1.1
N 0.9 -2.5 -0.6
C 0.0 1.2 -0.9
N -0.2 2.3 0.0
Si 1.3 1.8 -2.1
H -1.6 -1.7 3.7
H -2.1 0.0 3.8
H -3.0 -1.0 2.8
H 1.4 -0.1 0.2
H -0.8 -1.5 -1.3
H 0.7 -1.0 -2.1
H 0.7 -3.3 -1.1
H 1.9 -2.5 -0.6
H -0.9 1.0 -1.4
H -0.9 2.0 0.7
H 0.6 2.5 0.6
H 2.3 2.5 -1.3
H 0.7 2.8 -3.0
H 2.0 0.8 -2.8

Transition state (Å), 197 kJ/mol above it:
C -1.6 -0.0 3.1
C -0.9 0.0 1.8
C -0.1 -0.5 1.0
C 0.6 -0.7 -0.2
C 0.2 -1.6 -1.3
N 0.7 -2.9 -1.1
C -0.3 1.3 -0.9
N -0.9 2.0 0.0
Si 1.3 1.8 -1.6
H -1.1 -0.8 3.7
H -1.4 0.9 3.7
H -2.6 -0.2 3.0
H 1.6 -0.4 -0.1
H -0.9 -1.7 -1.2
H 0.4 -1.2 -2.2
H 0.5 -3.5 -1.8
H 1.8 -2.8 -1.0
H -1.0 0.7 -1.5
H -1.2 1.1 1.0
H -0.3 2.6 0.5
H 2.2 2.2 -0.5
H 1.2 3.0 -2.5
H 2.0 0.8 -2.4

Product (Å), at 85 kJ/mol:
C -1.4 -0.5 3.1
C -1.0 0.1 1.7
C -0.2 -0.4 0.9
C 0.7 -0.9 0.1
C 0.4 -1.9 -1.0
N 1.1 -3.1 -0.8
C -0.7 2.1 -1.3
N -1.2 2.7 -0.3
Si 1.1 2.2 -1.8
H -0.9 -1.5 3.2
H -1.2 0.1 3.9
H -2.5 -0.7 3.1
H 1.8 -0.6 0.2
H -0.7 -2.1 -0.9
H 0.6 -1.4 -2.0
H 0.9 -3.8 -1.6
H 2.1 -3.0 -0.8
H -1.5 1.6 -1.9
H -1.5 1.0 1.5
H -0.5 3.2 0.2
H 1.8 2.7 -0.7
H 1.2 3.1 -3.0
H 1.6 0.9 -2.2

Changing bonds at start, saddle and product (Å; atoms numbered as listed): C4-C7 1.55, 2.26, 3.66; N8-H19 1.01, 1.31, 2.49; C2-H19 2.89, 1.34, 1.09